Computed barriers and reaction energies (gas phase, electronic energies; reactants and products apart; from a machine-learned potential)

ClC1OC([NH2:1])=[CH:2]1.N=C1C[C:3](=[O:4])N1 → N=C1C[C@:3]([C@H:2]2C(=[NH:1])O[C@H]2Cl)([OH:4])N1 (addition): broken N1-H5; formed C2-C3, H5-O4; barrier 78 ± 4 kJ/mol; ΔE = -70 ± 4 kJ/mol

N[C:1]1=[CH:2]C(Cl)O1.O=C1NC(=[NH:3])[CH2:4]1 → N[C@@H:1]1O[C@H](Cl)[C@H:2]1[NH:3]C1=[CH:4]C(=O)N1 (addition): broken C4-H5; formed C1-H5, C2-N3; barrier 251 ± 4 kJ/mol; ΔE = -32 ± 4 kJ/mol

CN(C)[O:1][C@@H:2](O)[C@H:3](Br)[SiH3:4] → CN(C)[O:1][SiH3:4].O/[CH:2]=[CH:3]/Br (fragmentation): broken O1-C2, C3-Si4; formed O1-Si4; barrier 185 ± 3 kJ/mol; ΔE = 19 ± 3 kJ/mol

CN(C)[O:1][C@H:2]([C@@H]([SiH3])Br)[OH:3] → CN(C)[OH:1].[SiH3]C(Br)[CH:2]=[O:3] (fragmentation): broken O1-C2, O3-H4; formed O1-H4; barrier 217 ± 3 kJ/mol; ΔE = 70 ± 3 kJ/mol

C[N:1]([CH3:2])[O:3][C@@H](O)[C@@H]([SiH3])Br → C[N:1]=[CH2:2].OC(C([SiH3])Br)[OH:3] (fragmentation): broken N1-O3, C2-H4; formed O3-H4; barrier 240 ± 3 kJ/mol; ΔE = -64 ± 3 kJ/mol

CCC1=[C:1]=C[CH2:2][O:3]C1=[C:4]=O → CCC1=[C:1](C=[CH2:2])[C:4](=O)C1=[O:3] ([3,3] sigmatropic shift): broken C2-O3; formed C1-C4; barrier 92 ± 2 kJ/mol; ΔE = -237 ± 2 kJ/mol

CCC1=C=[CH:1]COC1=[C:2]=O → CCC1=C([CH:2]=O)OC[C:1]#C1 ([1,5] hydrogen shift): broken C1-H3; formed C2-H3; barrier 339 ± 2 kJ/mol; ΔE = 36 ± 2 kJ/mol

CC[C:1]1=[C:2]=[CH:3][CH2:4][O:5]C1=[C:6]=O → CC[C:1]1([CH:2]=[C:3]=[CH2:4])C(=[O:5])[C:6]1=O (rearrangement): broken C3-H7, C4-O5; formed C1-C6, C2-H7; barrier 371 ± 2 kJ/mol; ΔE = 25 ± 2 kJ/mol